Retro-[2+2] cycloaddition, calculated (gas phase, no zero-point energy; products apart; closed-shell steps only)

barrier, reaction energy in eV
- CN1OCC1(C)NO → C/N=C(/C)NO.C=O: 1.76 ± 0.09, -1.05 ± 0.03
- CN1OCC1(C)NO → C/N=C(\C)NO.C=O: 1.81 ± 0.09, -1.30 ± 0.02
- C[C@H]1C[C@H](C=O)C1=O → C=CC=O.CC=C=O: 2.12 ± 0.02, +1.14 ± 0.01
- CO[C@H]1CN(C)[C@@H]1C → C/C=C/OC.C=NC: 2.79 ± 0.09, +0.62 ± 0.03
- CO[C@]12CC[C@H]1OC2 → C=O.COC1=CCC1: 2.80 ± 0.09, +0.34 ± 0.01
- C1CC2(CC2)O1 → C=C.O=C1CC1: 2.97 ± 0.01, +0.73 ± 0.01
- C[C@H](S)C1=N[C@H]2N[C@@H]12 → C1=CN1.CC(S)C#N: 2.98 ± 0.02, +1.36 ± 0.02
- CC1(OP)CCC1 → C=C.C=C(C)OP: 3.02 ± 0.09, +0.94 ± 0.02
- C[C@@]1(F)CC[C@]1(C)F → C=C(C)F.C=C(C)F: 3.16 ± 0.09, +0.94 ± 0.02
- CC[C@]1([C@H](O)Cl)C=C(C)N1 → C#CC.CCC(=N)C(O)Cl: 3.57 ± 0.03, +0.87 ± 0.03